Loss of acetaldehyde: 6 computed examples (gas phase, electronic energies; products apart; closed-shell steps only; machine-learned potential, ±0.6 kcal/mol)

(reaction energy, barrier; kcal/mol)
C=COC1(NC)CCS1>>C/N=C1/CCS1.CC=O  -3  27
C=CN(CO)C(C)O>>C/C=N/CO.CC=O  +12  40
C=C=C(CCO)C(C)O>>CC#CCCO.CC=O  +12  43
CO[C@@H]1C(=O)[C@@]1(C)[C@@H](C)O>>CC=O.COC1C(C)=C1O  +27  44
C=CN(CO)C(C)O>>C=CNCO.CC=O  +15  49
CC(=O)C(C)/C(C)=C(/C)N>>C/C=C(/C)C(C)=N.CC=O  +26  62